[R]C1C=CCC1 with vinyl alcohol (addition): computed barriers for 6 substituents R (gas phase, electronic energies; relative to separate molecules; lowest routes found)

R = acetamido: C=CO.CC(=O)NC1C=CCC1 → CC(=O)N[C@@H]1CC=C[C@H]1CCO

R,barrier / kcal/mol,reaction energy / kcal/mol
amino,40.4 ± 0.6,-20.1 ± 0.6
acetamido,41.1 ± 0.8,-22.5 ± 0.8
vinyl,41.7 ± 0.4,-20.1 ± 0.4
ethynyl,42.0 ± 0.4,-21.4 ± 0.4
H,42.2 ± 0.3,-20.6 ± 0.3
hydroxymethyl,45.6 ± 0.4,-22.3 ± 0.4